Calculated reactions (gas phase, no zero-point energy; relative to separate molecules; machine-learned potential)

reaction, barrier (kcal/mol)
C=C(OC)SC(N)C(=O)OC >> COC(=O)C=N.COC(C)=S  33.2 ± 0.8
C=C(OC)SC(N)C(=O)OC >> C=C(S)OC.COC(=O)C=N  44.1 ± 2.1
C=C(OC)SC(N)C(=O)OC >> C=C(OC)S[C@@H]1N[C@@]1(O)OC  67.5 ± 0.8
C=C(OC)SC(N)C(=O)OC >> COC1(OC)CC(=O)SC1N  82.2 ± 0.8
C#CC(C)/C(S)=N/OC >> C=C=CC.CON=C=S  48.0 ± 0.6
C#CC(C)/C(S)=N/OC >> C=C1S/C(=N\OC)C1C  55.5 ± 2.1
C#CC(C)/C(S)=N/OC >> C#CC(C)C(=S)NOC  60.1 ± 0.6
C#CC(C)/C(S)=N/OC >> C#CC(C)/C(=N/O)SC  61.6 ± 0.7
C#CC(C)/C(S)=N/OC >> C#C/C(C)=C(\S)NOC  64.0 ± 0.6
C#CC(C)/C(S)=N/OC >> C#CC(C)C#N.COS  71.5 ± 0.6
Cc1nnon1.N/C(C=S)=C\F >> C[C@@]12N=NON1[C@H](F)C(N)=CS2  25.0 ± 0.9
Cc1nnon1.N/C(C=S)=C\F >> Cc1no[n+](C(F)/C(N)=C\[S-])n1  25.8 ± 0.8
Cc1nnon1.N/C(C=S)=C\F >> N/C(=C/SCc1nnon1)CF  41.5 ± 2.2
Cc1nnon1.N/C(C=S)=C\F >> N/C(=C/S)C(F)Cc1nnon1  46.9 ± 0.9
Cc1nnon1.N/C(C=S)=C\F >> C=C1N=NON1[C@@H](F)[C@H](N)C=S  56.2 ± 0.9